Calculated reaction energies (electronic energies, gas phase; reactants and products apart; closed-shell steps only; machine-learned potential, ±0.6 kcal/mol)

Reactant: C#CCC#[N+][O-]
Product: C1=C2CC2=NO1
Reaction energy: +16 kcal/mol

Reactant: C#CCC#[N+][O-]
Product: N#CCC1=CO1
Reaction energy: -5 kcal/mol

Reactant: C#CCC#[N+][O-]
Product: C#CC=C=NO
Reaction energy: +5 kcal/mol

---

Reactant: FC#CSN1NO1.[O-]C1=C2[S+]3OC23CN1
Product: O=C1NCC23OSC12C(F)=[C-][S+]3N1NO1
Reaction energy: -28 kcal/mol

---

Reactant: C=C(O)C1C=CCO1
Product: C1=COCC1.C=C=O
Reaction energy: +16 kcal/mol

Reactant: C=C(O)C1C=CCO1
Product: C[C@@]1(O)[C@H]2C=CO[C@H]21
Reaction energy: +9 kcal/mol

Reactant: C=C(O)C1C=CCO1
Product: CC(=O)C1C=CCO1
Reaction energy: -11 kcal/mol

---

Reactant: CC/C(C)=N/POC
Product: C=C(CC)N=P.CO
Reaction energy: +45 kcal/mol

Reactant: CC/C(C)=N/POC
Product: CC[C-](C)/[NH+]=P/OC
Reaction energy: +21 kcal/mol

Reactant: CC/C(C)=N/POC
Product: CCC1=N[PH]1(C)OC
Reaction energy: +37 kcal/mol

Reactant: CC/C(C)=N/POC
Product: CCC1(C)COPN1
Reaction energy: -13 kcal/mol

---

Reactant: C[C@]12CCC[C@@]1(N)C2
Product: CC1(C)CCCC1=N
Reaction energy: -14 kcal/mol

Reactant: C[C@]12CCC[C@@]1(N)C2
Product: CC1=CCCC(N)C1
Reaction energy: -11 kcal/mol

Reactant: C[C@]12CCC[C@@]1(N)C2
Product: C[C@]12CC[CH-][C@@]1([NH3+])C2
Reaction energy: +81 kcal/mol

Reactant: C[C@]12CCC[C@@]1(N)C2
Product: CCCC1(C)CC1=N
Reaction energy: +24 kcal/mol

---

Reactant: BOC
Product: [BH3-][O+]=C
Reaction energy: +47 kcal/mol

Reactant: BOC
Product: B=O.C
Reaction energy: -14 kcal/mol

---

Reactant: CSCC(C)C(C)(N)N
Product: CSCC(C)C(C)=N.N
Reaction energy: +10 kcal/mol

Reactant: CSCC(C)C(C)(N)N
Product: CSC/C(C)=C(\C)N.N
Reaction energy: +11 kcal/mol

Reactant: CSCC(C)C(C)(N)N
Product: C=C(C)C(C)(N)N.CS
Reaction energy: +22 kcal/mol

Reactant: CSCC(C)C(C)(N)N
Product: CC(=N)N.CCCSC
Reaction energy: +7 kcal/mol

Reactant: CSCC(C)C(C)(N)N
Product: C=C(N)N.CCCSC
Reaction energy: +17 kcal/mol

---

Reactant: C=C(O)C=C=N.C[SiH](C)CO
Product: C/C(O)=C\C(=N)[Si](C)(C)CO
Reaction energy: -37 kcal/mol